Calculated reaction path (gas phase, electronic energies; machine-learned potential, ±3 kJ/mol)

C#CC(C)(C(=C)[SiH3])C(N)=O → C#CC(C)(C(=C)[SiH3])C(=N)O ([1,3] hydrogen shift)

Reactant (Å):
C 1.071 -2.070 -1.811
C 0.509 -1.269 -1.107
C -0.201 -0.298 -0.271
C -1.577 -0.882 0.115
C 0.567 0.053 1.003
C 1.605 -0.690 1.406
Si 0.058 1.512 2.079
C -0.482 1.015 -1.022
N -0.155 1.068 -2.326
O -1.007 1.940 -0.426
H 1.569 -2.780 -2.424
H -2.122 -0.155 0.711
H -1.430 -1.791 0.695
H -2.153 -1.117 -0.778
H 1.970 -1.531 0.828
H 2.116 -0.469 2.333
H 0.524 2.807 1.559
H 0.771 1.265 3.355
H -1.385 1.546 2.369
H 0.322 0.305 -2.770
H -0.320 1.926 -2.820

Transition state (Å), 201 kJ/mol above it:
C 1.050 -2.226 -1.748
C 0.505 -1.376 -1.089
C -0.188 -0.359 -0.294
C -1.577 -0.896 0.118
C 0.587 0.045 0.964
C 1.633 -0.678 1.381
Si 0.096 1.541 1.997
C -0.409 0.870 -1.134
N -0.095 1.128 -2.366
O -1.007 1.910 -0.654
H 1.532 -2.976 -2.326
H -2.111 -0.136 0.684
H -1.443 -1.783 0.733
H -2.157 -1.157 -0.765
H 2.000 -1.533 0.825
H 2.150 -0.425 2.296
H 0.601 2.801 1.430
H 0.758 1.321 3.300
H -1.358 1.622 2.217
H 0.385 0.479 -2.972
H -0.702 2.212 -1.898

Product (Å), at 60 kJ/mol:
C 0.978 -2.328 -1.713
C 0.464 -1.431 -1.095
C -0.194 -0.351 -0.353
C -1.599 -0.834 0.069
C 0.597 0.055 0.897
C 1.659 -0.656 1.299
Si 0.127 1.534 1.957
C -0.338 0.857 -1.272
N 0.109 1.044 -2.437
O -1.060 1.825 -0.661
H 1.431 -3.120 -2.257
H -2.120 -0.051 0.613
H -1.494 -1.708 0.707
H -2.181 -1.103 -0.812
H 2.023 -1.511 0.742
H 2.189 -0.394 2.205
H 0.578 2.807 1.369
H 0.840 1.337 3.236
H -1.320 1.603 2.227
H 0.628 0.231 -2.755
H -1.066 2.576 -1.268

Changing bonds at start, saddle and product (Å; atoms numbered as listed): N9–H21 1.00, 1.33, 2.26; O10–H21 2.49, 1.32, 0.97